Calculated reactions, lowest barriers found (gas phase, electronic energies; reactants and products apart; from a machine-learned potential)

# Cl.F/C=C\CCl

| product | barrier (eV) | reaction energy (eV) |
|---|---|---|
| FC(Cl)CCCl | 1.72 ± 0.02 | -0.92 ± 0.02 |
| FCC(Cl)CCl | 2.01 ± 0.02 | -0.81 ± 0.02 |
| Cl/C=C\CCl.F | 2.48 ± 0.02 | -0.23 ± 0.02 |

# CCO.ClC/C=C\c1ccncc1

| product | barrier (eV) | reaction energy (eV) |
|---|---|---|
| CCOC(CCCl)c1ccncc1 | 2.31 ± 0.04 | -0.79 ± 0.04 |